Isomers, calculated energies in kcal/mol (gas phase, no zero-point energy; best shapes found; machine-learned potential, ±0.8 kcal/mol)

CN[C@H](C)[C@H](C)[C@H](C)O  0.0
C[C@H](CO)[C@@H](C)N(C)C  4.8
CC[C@H](O)[C@@H](C)N(C)C  5.8

CC(=O)C(=O)Cc1ccncc1  0.0
C=C(O)C(=O)Cc1ccncc1  5.3
CC(=O)C(=O)/C=C1/C=CN=CC1  24.2
CC1(O)O/C1=C/c1ccncc1  30.9
C[C@]12O[C@@H]3C=N[C@H]1C=C3CC2=O  70.5

CCCBC1=CNNC(O)S1  0.0
CCCB/C(=C/NN)SC=O  3.4
CCC[BH-]1[S+]=C1CNNC=O  5.4
CCC[BH-]1[S+]=C1CN/N=C\O  12.9
CCCBC(=S)CN/N=C/O  18.7
CCC/[BH-]=C(\C=N)[S+]1NC1O  27.4

C[C@]12CCC[C@@H]1[C@H](F)CN2  0.0
C=C1[C@H](F)CN[C@@]1(C)CC  5.6
C=C(/C(C)=C/C)C(F)CN  14.3